Loss of hydrogen bromide, calculated reaction energy (electronic energies, gas phase; products apart; closed-shell steps only; from a machine-learned potential, ±0.6 kcal/mol)

(reaction energy; kcal/mol)
C/C(Cl)=C(\C)C(C)(O)Br → Br.C=C(Cl)/C(C)=C(/C)O: 17.6
COP(=O)(OC)OCC(=O)NCBr → Br.C=NC(=O)COP(=O)(OC)OC: 29.4
BrC1CC=C=CC1 → Br.C1=CC=CCC=1: 20.6
O=C1NC(=O)C(Br)N1 → Br.O=C1C=NC(=O)N1: 27.3
C[C@@H](Br)[C@@H](C)N=C=O → Br.C=CC(C)N=C=O: 24.2
CCO/C(=C/O)CBr → Br.C=C(C=O)OCC: 7.1